Easiest reactions found, calculated (gas phase, no zero-point energy; products apart; ±0.7 kcal/mol)

**C=C[C@]1(F)C[C@@H]1C#N**

| product | barrier (kcal/mol) | reaction energy (kcal/mol) |
|---|---|---|
| FC1=CCN=C=CC1 | 34 | 18 |
| C=C=C(F)CC=C=N | 65 | 32 |
| C=CC1=C(C#N)C1.F | 73 | 30 |
| C=C=C1CC1C#N.F | 83 | 32 |

**C=C(C)[C@](C)(N)[C@](C)(O)S**

| product | barrier (kcal/mol) | reaction energy (kcal/mol) |
|---|---|---|
| CC(C)=C(C)N.CC(O)=S | 35 | 2 |
| C=C(C)C(C)(N)C(C)=S.O | 40 | 10 |
| C=C(C)C(C)(N)C(C)=O.S | 46 | 6 |
| C=C(O)S.CC(C)=C(C)N | 56 | 19 |
| C=C(C)C(C)=N.C[C]S.O | 75 | 73 |
| C=C(C)C(C)N.CC(O)=S | 81 | 6 |